Computed barriers and reaction energies (gas phase, no zero-point energy; products apart; from a machine-learned potential)

N[C:1]#Cc1o[c-][n+]2c1[NH:2]CS2 → N[CH:1]=C=c1o[c-][n+]2c1=[N:2]CS2 ([1,5] hydrogen shift): broken N2-H3; formed C1-H3; barrier 40 ± 1 kcal/mol; ΔE = -5 ± 1 kcal/mol

NC#Cc1o[c-][n+]2c1[NH:1][CH2:2][S:3]2 → NC#Cc1o[c-][n+]([SH:3])c1[N:1]=[CH2:2] (rearrangement): broken N1-H4, C2-S3; formed S3-H4; barrier 46 ± 1 kcal/mol; ΔE = +8 ± 1 kcal/mol

C(#C[c:2]1c2[n+]([c-][o:3]1)SCN2)[NH2:1] → [C](N1SCNC1=[C:2]=C=C=[NH:1])[OH:3] (rearrangement): broken N1-H4, C2-O3; formed O3-H4; barrier 69 ± 1 kcal/mol; ΔE = +25 ± 1 kcal/mol

C(#C[NH2:1])c1o[c-][n+]2[c:2]1NCS2 → [C]1OC(=C=C=[NH:1])[CH:2]2NCSN12 ([1,5] hydrogen shift): broken N1-H3; formed C2-H3; barrier 76 ± 1 kcal/mol; ΔE = +9 ± 1 kcal/mol


CC/C([NH2:1])=[N:2]\OC=O → CCC(=[NH:1])[NH:2]OC=O ([1,3] hydrogen shift): broken N1-H3; formed N2-H3; barrier 50 ± 1 kcal/mol; ΔE = +8 ± 1 kcal/mol

CC/C(N)=[N:1]\[O:2][CH:3]=O → CCC(N)=[NH:1].O=[C:3]=[O:2] (loss of carbon dioxide): broken N1-O2, C3-H4; formed N1-H4; barrier 58 ± 2 kcal/mol; ΔE = -49 ± 1 kcal/mol

C[CH2:1]/C(N)=N\[O:2][CH:3]=O → C/[CH:1]=C(/N)N=[O:2].O=[CH2:3] (loss of formaldehyde): broken C1-H4, O2-C3; formed C3-H4; barrier 85 ± 1 kcal/mol; ΔE = +54 ± 1 kcal/mol

C[CH2:1]/[C:2](=N\OC=O)[NH2:3] → C[CH3:1].O=CON=[C:2]=[NH:3] (loss of ethane): broken C1-C2, N3-H4; formed C1-H4; barrier 107 ± 1 kcal/mol; ΔE = +39 ± 1 kcal/mol